Loss of acetone, calculated reaction energy and barrier (gas phase, no zero-point energy; products apart; closed-shell steps only; from a machine-learned potential)

(reaction energy, barrier; kJ/mol)
CC(C)(O)OCNCO>>CC(C)=O.OCNCO  56 ± 3  188 ± 3
C=C(C)O/C(=C/SC)SC>>CC(C)=O.CSC#CSC  75 ± 3  226 ± 3
CC1(C)OCC(=O)O1>>CC(C)=O.O=C1CO1  192 ± 1  226 ± 1
C/C(Cl)=N/CC(C)(C)O>>C=NC(C)Cl.CC(C)=O  85 ± 3  233 ± 3
CC(CC(C)(C)O)/N=C/N>>CC(C)/N=C/N.CC(C)=O  50 ± 3  374 ± 3